Easiest computed reactions found for CS(=O)(=O)C=C=O, by partner (gas phase, no zero-point energy; relative to separate molecules; machine-learned potential)

| partner | products | barrier (kcal/mol) | reaction energy (kcal/mol) |
|---|---|---|---|
| ozone | CS(=O)(=O)C1OOOC1=O | 14.5 ± 1.1 | -59.4 ± 1.3 |
| silane | CS(=O)(=CC=O)O[SiH3] | 17.9 ± 0.6 | -17.8 ± 0.6 |
| 1-methoxybutadiene | C=CC1C(=O)C=S(C)(=O)OC1OC | 20.2 ± 0.9 | -2.2 ± 0.9 |
| boron trifluoride | CS(=O)(=O)C(B(F)F)C(=O)F | 23.6 ± 0.8 | 6.5 ± 0.8 |
| hydrogen cyanide | CS1(=O)=CC(=O)N=CO1 | 25.2 ± 0.6 | 11.4 ± 0.6 |
| ethanol | CCO/C(O)=C/S(C)(=O)=O | 28.1 ± 0.7 | -17.0 ± 0.7 |